Addition, calculated barrier and reaction energy (gas phase, electronic energies; relative to separate molecules; closed-shell steps only)

(barrier, reaction energy; eV)
CC=N.[N-]=[N+]=N | CC(N)N=[N+]=[N-] | 0.40 ± 0.02 | -0.77 ± 0.02
CC=N.c1c[nH]cn1 | C[C@@H](N)[C@H]1C=NC=N1 | 0.99 ± 0.02 | -0.17 ± 0.02
Cc1coo[nH][nH]1.NC1=CC(Cl)N1 | C=C1NNOO[C@@H]1[C@@]1(N)C[C@@H](Cl)N1 | 1.32 ± 0.04 | -1.24 ± 0.04
C=P.CC(=N)C(C)(C)C | C=PNC(C)C(C)(C)C | 1.51 ± 0.09 | -1.25 ± 0.03
C=CCC=N.CN | C=CCC(N)NC | 1.63 ± 0.02 | -0.74 ± 0.02
C=COC.CC(=N)C(F)F | C=C(NC(C)OC)C(F)F | 1.64 ± 0.03 | -0.75 ± 0.03
N=CCCCl.NN | NNC(N)CCCl | 1.90 ± 0.02 | -0.78 ± 0.02
CC(=N)c1cccs1.CC(=O)O | CC(=N)[C@@H]1SC=C[C@H]1OC(C)=O | 1.95 ± 0.04 | 0.38 ± 0.04
CC(=N)c1cccs1.c1ccncc1 | C/C(N)=C1\SC=CC1c1ccncc1 | 2.10 ± 0.04 | -0.12 ± 0.04
CC=N.c1c[nH]cn1 | C=CNC1CNC=N1 | 2.10 ± 0.02 | 0.14 ± 0.02
CC(=N)c1ccco1.S | CC(=N)C1(S)CC=CO1 | 2.16 ± 0.03 | 0.06 ± 0.03
C=C(C)C(C)=N.NO | CC(=N)C(C)(C)NO | 2.36 ± 0.02 | -0.85 ± 0.02
N=CCC(=O)O.Nc1ccccc1 | NC1=CC=CCC1/N=C\CC(=O)O | 2.91 ± 0.04 | 0.62 ± 0.04
C=C(N)O.NOC1(S)CN1 | N[C@@H](O)CNO[C@@]1(S)CN1 | 3.37 ± 0.03 | -0.74 ± 0.03
C#N.CC(=N)c1ccncc1 | CC(=N)C1=CC(C=N)N=C=C1 | 4.34 ± 0.04 | 2.72 ± 0.04